Lowest calculated barriers found (electronic energies, gas phase; machine-learned potential, ±0.02 eV)

**NC=C=C=C(O)CS**

| product | barrier (eV) | reaction energy (eV) | kind |
|---|---|---|---|
| NCC#CC1(O)CS1 | 1.94 | -0.07 |  |
| N=CC#CC(O)CS | 2.27 | -0.14 | [1,5] hydrogen shift |
| NCC#C/C(O)=C/S | 2.44 | -0.32 | [1,5] hydrogen shift |